Computed activation energies (gas phase, electronic energies; relative to separate molecules; closed-shell steps only)

reactant: CC(=C=S)[C@](F)(CBr)[C@@H:1]1[CH2:2][O:3]1
product: CC(=C=S)C(F)(CBr)[C:1]([CH3:2])=[O:3]
bonds: broken C1-H4, C2-O3; formed C2-H4
barrier: 2.68 ± 0.10 eV

reactant: CC(=C=S)[C@](F)(CBr)[C@@H:1]1[CH2:2][O:3]1
product: CC(=C=S)C(F)(CBr)[CH2:1][CH:2]=[O:3]
bonds: broken C1-O3, C2-H4; formed C1-H4
barrier: 2.83 ± 0.10 eV

reactant: C[C:1]([C@](F)(CBr)[C@@H:3]1C[O:4]1)=[C:2]=S
product: C[C@:1]12[C@](F)(CBr)[C@@:3]1(C[OH:4])[C:2]2=S
bonds: broken C3-O4, C3-H5; formed C1-C3, C2-C3, O4-H5
barrier: 3.41 ± 0.03 eV

reactant: C[P:2]1CC[C@H]2C[C@]21C#[CH:1]
product: C[P+:2]12CCC3CC31[C-]=[CH:1]2
bonds: formed C1-P2
barrier: 2.40 ± 0.03 eV

reactant: C#C[C@:1]12P(C)CC[C@H:3]1[CH2:2]2
product: C#C[C:1]1=[C:3]([CH3:2])CCP1C
bonds: broken C1-C2, C3-H4; formed C2-H4
barrier: 2.53 ± 0.09 eV

reactant: CP1C[CH2:4][C@H:3]2C[C@@:2]12C#[CH:1]
product: CP1C[CH:4]=[CH:3]C[C:2]1=C=[CH2:1]
bonds: broken C2-C3, C4-H5; formed C1-H5
barrier: 2.80 ± 0.03 eV

reactant: C#C[C@@]12P(C)C[CH2:3][C@@H:2]1[CH2:1]2
product: C#CC1([CH3:1])P(C)C[CH:3]=[CH:2]1
bonds: broken C1-C2, C3-H4; formed C1-H4
barrier: 3.49 ± 0.09 eV

reactant: CP1CC[C@@H]2[C@@]1([C:2]#[CH:1])[CH2:3]2
product: CP1CC[C@@H]2[C@@]13[C:2](=[CH2:1])[C@H:3]23
bonds: broken C3-H4; formed C1-H4, C2-C3
barrier: 4.08 ± 0.09 eV

reactant: CP1CC[C@@H:4]2[C@@:2]1(C#[CH:1])[CH2:3]2
product: CP1CC[C:4](=[CH2:3])[C:2]1=C=[CH2:1]
bonds: broken C2-C3, C4-H5; formed C1-H5
barrier: 4.20 ± 0.03 eV

reactant: C[OH:1].O[CH:3]=[O:2]
product: C[O:1][CH:3](O)[OH:2]
bonds: broken O1-H4; formed O1-C3, H4-O2
barrier: 1.59 ± 0.01 eV

reactant: C[OH:1].O=[CH:2][OH:3]
product: C[O:1][CH:2]=O.[OH2:3]
bonds: broken O1-H4, C2-O3; formed O1-C2, H4-O3
barrier: 1.79 ± 0.01 eV

reactant: O[CH3:1].O[CH:3]=[O:2]
product: O[CH2:1][CH:3](O)[OH:2]
bonds: broken C1-H4; formed C1-C3, H4-O2
barrier: 3.53 ± 0.01 eV